Computed reactions, easiest found (gas phase, no zero-point energy; reactants and products apart; closed-shell steps only; machine-learned potential, ±0.4 kcal/mol)

From F.FCCBr

| product | barrier (kcal/mol) | reaction energy (kcal/mol) |
|---|---|---|
| Br.FCCF | 59.8 | 8.8 |
| FC(F)CBr.[H][H] | 111.1 | 16.6 |
| FCC(F)Br.[H][H] | 117.6 | 25.2 |


From F.FC(F)(F)OCCBr

| product | barrier (kcal/mol) | reaction energy (kcal/mol) |
|---|---|---|
| Br.FCCOC(F)(F)F | 61.2 | 8.3 |
| FC(F)(F)F.OCCBr | 90.5 | 2.4 |